Calculated reaction energies (gas phase, no zero-point energy; products apart; closed-shell steps only; machine-learned potential)

**O=C(O)C/C=C\Oc1ccccc1**
- C/C=C\Oc1ccccc1.O=C=O: reaction energy -5.4 ± 0.5 kcal/mol

**C=C(N)N(O)CC(O)=C=O**
- CC1(N)C(=O)C(=O)CN1O: reaction energy -33.9 ± 0.7 kcal/mol
- NC1=NCC(O)(C(=O)O)C1: reaction energy -97.5 ± 0.7 kcal/mol

**O=CCC=O**
- C=CO.[C-]#[O+]: reaction energy 5.5 ± 0.2 kcal/mol
- C=COC=O: reaction energy 0.4 ± 0.2 kcal/mol
- O=C/C=C\O: reaction energy 2.8 ± 0.2 kcal/mol
- O=C/C=C/O: reaction energy 0.0 ± 0.2 kcal/mol
- C=C=O.C=O: reaction energy 25.9 ± 0.2 kcal/mol